Calculated relative energies of isomers, kcal/mol (electronic energies, gas phase; best shapes found; from a machine-learned potential, ±0.7 kcal/mol)

C/N=C(/CCNC)C(N)=O  0.0
C/N=C1/CCN(C)C1(N)O  6.4
C/N=C(/CCNC)C(=N)O  12.9

---

C[C@@]1(Br)OCCO[C@H]1N  0.0
CC(Br)(CN)OCC=O  7.7
CC(Br)(C=N)OCCO  12.9